Computed reactions, easiest found (electronic energies, gas phase; reactants and products apart)

# CCC#C/C(CO)=N\S

| product | reaction energy (kJ/mol) | barrier (kJ/mol) |
|---|---|---|
| CCC=C=C(CO)N=S | +84 ± 9 | 130 ± 9 |
| C=O.CCC#C/C=N\S | +101 ± 3 | 411 ± 3 |

# C#C/C(F)=C/C.CC1C=CC1=S

| product | reaction energy (kJ/mol) | barrier (kJ/mol) |
|---|---|---|
| C[C@H]1C(=S)[C@H]2[C@@H]1C=C=C(F)[C@H]2C | -99 ± 4 | 72 ± 4 |
| C/C=C(\F)C1=C[C@H]2C=C(S1)[C@@H]2C | -59 ± 4 | 128 ± 4 |